Computed activation energies (gas phase, no zero-point energy; relative to the pair in contact; from a machine-learned potential)

# C=[NH2+].CO/C=C/C#N

| product | barrier (kcal/mol) |
|---|---|
| C/[O+]=C/C=C=NCN | 2.4 ± 0.6 |
| COCC=C=NC=[NH2+] | 69.9 ± 0.6 |
| C[NH2+]/C(C#N)=C/OC | 94.7 ± 2.1 |

# C/C=C\C#N.C[O-]

| product | barrier (kcal/mol) |
|---|---|
| C/C=[C-]\C#N.CO | 0.4 ± 0.5 |
| C/[C-]=C\C#N.CO | 4.4 ± 0.5 |